Lowest calculated barriers found (gas phase, electronic energies; reactants and products apart; closed-shell steps only; machine-learned potential, ±0.5 kcal/mol)

reaction, reaction energy, barrier (kcal/mol)
COC1C=NC1.CSN(O)CN>>C=NCC(NCN(O)SC)OC,-24,79
CC(C)(C#N)ON>>CC(C)=C=N.N=O,+52,58
CC(C)(C#N)ON>>CC1(C)[C]NNO1,+51,72
CC(C)(C#N)ON>>CC1(C)ONC1=N,+13,88